Computed reactions, easiest found (electronic energies, gas phase; reactants and products apart; closed-shell steps only)

reaction, barrier, reaction energy (eV)
C=C(N)BOC >> C=[O+]/[BH-]=C(\C)N  2.55 ± 0.02  1.95 ± 0.09
C=C(N)BOC >> COBC(C)=N  2.92 ± 0.02  0.08 ± 0.02
C=C(N)BOC >> C.C=C(N)B=O  3.56 ± 0.02  -0.30 ± 0.02
C#CPNOC.SCN1COC1 >> CONP/C=C/SCN1COC1  1.91 ± 0.04  -1.51 ± 0.04
C#CPNOC.SCN1COC1 >> C=C(PNOC)SCN1COC1  2.06 ± 0.09  -1.51 ± 0.04